Lowest calculated barriers found (gas phase, no zero-point energy; relative to separate molecules; closed-shell steps only)

**CPC(C)ON.ON1CN2OC12**

| product | reaction energy (kJ/mol) | barrier (kJ/mol) |
|---|---|---|
| C[C@@H](ON)P(C)N1CN(O)[C@@H]1O | -325 ± 4 | 201 ± 9 |